Addition: 6 computed examples (electronic energies, gas phase; relative to separate molecules; closed-shell steps only; from a machine-learned potential, ±0.8 kcal/mol)

(reaction energy; kcal/mol)
- CC(=N)C(O)P.O=C1[C@@H]2O[C@H]12 → C/C(=[NH+]\[C@@]1([O-])[C@H]2O[C@H]21)[C@H](O)P: +3.7
- NC(F)=C=CO.O/C(F)=C\CS → N=C(F)/C(=C/O)C(O)(F)CCS: -51.1
- C=CC(N)CF.S=CC1C=CC1 → C[C@H](S/C=C1/C=CC1)[C@H](N)CF: -25.5
- CN(S)OP.N#C/C=C\OO → CN(OP)SC(=N)/C=C\OO: -11.3
- CC(C)(C)F.S=C=NC=S → CC(C)(F)CC(=S)/N=C\S: -7.2
- C#CCC[Si](C)(C)Cl.C#N → C[Si](C)(Cl)CCC#CC=N: -11.1